Calculated reaction energies (gas phase, no zero-point energy; relative to separate molecules; closed-shell steps only; machine-learned potential, ±0.03 eV)

reaction, reaction energy (eV)
CCC1(CN)CCCO1 -> CCC1(N)CCCOC1 | -0.05
CCC1(CN)CCCO1 -> CC/C(=C\CCO)CN | 0.62
CCC1(CN)CCCO1 -> C=CCC(O)(CC)CN | 0.38
CCC1(CN)CCCO1 -> CC/C(=C/CCO)CN | 0.61
CCC1(CN)CCCO1 -> CCC(CN)CCC=O | 0.19
Cc1c[nH]nc1Cl.FC1(S)CC1=S -> C=C1C(Cl)=NN[C@@H]1S[C@H]1C[C@]1(F)S | -0.33
Cc1c[nH]nc1Cl.FC1(S)CC1=S -> C[C@@H]1C(Cl)=NN[C@H]1SC1=C[C@@]1(F)S | 0.25